Calculated reactions, lowest barriers found (gas phase, no zero-point energy; reactants and products apart; from a machine-learned potential)

{
  "reactant": "C#C/C(Cl)=C/C.CC(C)=CF",
  "reactions_ev": [
    {
      "product": "C[C@H]1C(Cl)=C=CC(C)(C)[C@@H]1F",
      "barrier": 1.36,
      "reaction_energy": -0.81,
      "error": 0.03,
      "type": "[4+2] cycloaddition"
    },
    {
      "product": "C=C(C)C(F)C(=C)/C(Cl)=C/C",
      "barrier": 1.49,
      "reaction_energy": -1.59,
      "error": 0.03,
      "type": "addition"
    },
    {
      "product": "C#C[C@](Cl)(C=C)[C@H](F)C(C)C",
      "barrier": 1.85,
      "reaction_energy": -0.61,
      "error": 0.03,
      "type": "addition"
    },
    {
      "product": "C#CC(Cl)(C=C)C(C)(C)CF",
      "barrier": 1.89,
      "reaction_energy": -0.71,
      "error": 0.03,
      "type": "addition"
    }
  ]
}


{
  "reactant": "O=C/C=C\\C=O.O=[O+][O-]",
  "reactions_ev": [
    {
      "product": "O=C[C@H]1OOO[C@H]1C=O",
      "barrier": 0.27,
      "reaction_energy": -2.08,
      "error": 0.02,
      "type": "[3+2] cycloaddition"
    },
    {
      "product": "O=C1OC=CC1OOO",
      "barrier": 0.77,
      "reaction_energy": -2.76,
      "error": 0.09
    },
    {
      "product": "O=C/C=C(\\C=O)OOO",
      "barrier": 1.43,
      "reaction_energy": -1.93,
      "error": 0.09,
      "type": "addition"
    }
  ]
}


{
  "reactant": "N[C@H](CO)C[C@H](N)O",
  "reactions_ev": [
    {
      "product": "N.NC(CO)CC=O",
      "barrier": 1.97,
      "reaction_energy": 0.53,
      "error": 0.02,
      "type": "loss of ammonia"
    },
    {
      "product": "N=CCC(N)CO.O",
      "barrier": 2.46,
      "reaction_energy": 0.63,
      "error": 0.02,
      "type": "loss of water"
    },
    {
      "product": "CC(N)O.N=CCO",
      "barrier": 3.82,
      "reaction_energy": 0.79,
      "error": 0.09
    }
  ]
}


{
  "reactant": "BN(C)CC.C=CC(F)C=S",
  "reactions_ev": [
    {
      "product": "C=CC(F)CSBN(C)CC",
      "barrier": 0.85,
      "reaction_energy": -2.09,
      "error": 0.03,
      "type": "addition"
    },
    {
      "product": "BN(CC)C[C@H](S)[C@H](F)C=C",
      "barrier": 2.41,
      "reaction_energy": -1.03,
      "error": 0.03,
      "type": "addition"
    },
    {
      "product": "BN(C)[C@H](C)CC[C@H](F)C=S",
      "barrier": 3.46,
      "reaction_energy": -1.19,
      "error": 0.03,
      "type": "addition"
    },
    {
      "product": "CCN(C)B[C@H](C)[C@H](F)C=S",
      "barrier": 4.02,
      "reaction_energy": -1.4,
      "error": 0.03,
      "type": "addition"
    }
  ]
}


{
  "reactant": "C=COC.CC(=O)CN",
  "reactions_ev": [
    {
      "product": "CO[C@H]1C[C@](C)(O)CN1",
      "barrier": 1.43,
      "reaction_energy": -1.11,
      "error": 0.03
    },
    {
      "product": "CO[C@H]1CNC[C@]1(C)O",
      "barrier": 1.77,
      "reaction_energy": -0.83,
      "error": 0.03
    },
    {
      "product": "COC(C)NCC(C)=O",
      "barrier": 2.6,
      "reaction_energy": -0.88,
      "error": 0.03,
      "type": "addition"
    },
    {
      "product": "COC(C)CC(=O)CN",
      "barrier": 2.84,
      "reaction_energy": -0.96,
      "error": 0.03
    }
  ]
}


{
  "reactant": "CBC.NCc1cccs1",
  "reactions_ev": [
    {
      "product": "C[B-]1(C)C2C=CC(CN)[S+]21",
      "barrier": 1.57,
      "reaction_energy": -0.75,
      "error": 0.03
    }
  ]
}


{
  "reactant": "CCN(/N=C/O)C(C)O",
  "reactions_ev": [
    {
      "product": "CCN(NC=O)C(C)O",
      "barrier": 1.61,
      "reaction_energy": -0.48,
      "error": 0.03,
      "type": "[1,3] hydrogen shift"
    },
    {
      "product": "CC=O.CCN/N=C/O",
      "barrier": 1.79,
      "reaction_energy": 0.71,
      "error": 0.03,
      "type": "loss of acetaldehyde"
    },
    {
      "product": "CC/N=N/CO.CC=O",
      "barrier": 2.15,
      "reaction_energy": 0.87,
      "error": 0.03,
      "type": "loss of acetaldehyde"
    },
    {
      "product": "C=C.CC(O)/N=N/CO",
      "barrier": 2.77,
      "reaction_energy": 1.34,
      "error": 0.03,
      "type": "loss of ethylene"
    },
    {
      "product": "C=CO.CCN/N=C/O",
      "barrier": 3.08,
      "reaction_energy": 1.11,
      "error": 0.03
    },
    {
      "product": "C=C.CC(O)N/N=C/O",
      "barrier": 3.28,
      "reaction_energy": 0.95,
      "error": 0.03,
      "type": "loss of ethylene"
    },
    {
      "product": "C.CCN(C=O)/N=C/O",
      "barrier": 3.5,
      "reaction_energy": -0.06,
      "error": 0.03,
      "type": "loss of methane"
    }
  ]
}


{
  "reactant": "C=CC(=C)OC.NCc1ccco1",
  "reactions_ev": [
    {
      "product": "COC1=CC[C@H]2OC(CN)=C[C@H]2C1",
      "barrier": 1.31,
      "reaction_energy": -1.11,
      "error": 0.04,
      "type": "[4+2] cycloaddition"
    },
    {
      "product": "C/C=C(\\Cc1coc(CN)c1)OC",
      "barrier": 2.18,
      "reaction_energy": -0.97,
      "error": 0.04,
      "type": "addition"
    },
    {
      "product": "C=CC(=C)OC[C@H]1C=C[C@H](CN)O1",
      "barrier": 3.02,
      "reaction_energy": -0.19,
      "error": 0.04,
      "type": "addition"
    }
  ]
}